Isomers by computed energy, kJ/mol (gas phase, no zero-point energy; best shapes found; machine-learned potential, ±2 kJ/mol)

NC(=S)C(Cl)NO  0
N=C(S)C(Cl)NO  56
N/C(S)=C(\Cl)NO  63
N[C@@]1(S)ON[C@H]1Cl  88

---

O=CC1C=NN=N1  0
[N-]=[N+]=N/C=C\C=O  2
N=N/N=C\C=C=O  34
[N-]=[NH+]/N=C\C=C=O  146

---

C=C(C)SB(C)C  0
CB(C)CC(C)=S  63
CB(C)/C=C(/C)S  67
C=C(S)CB(C)C  89

---

O=CC(=S)C(=O)Br  0
O=C(Br)C(=O)C=S  3
O=C(Br)[C@@]12O[C@H]1S2  199

---

C=C(Br)/C(O)=N/C(=O)F  0
N#CC(Br)(CO)C(=O)F  50
O=C(F)/N=C\C(Br)=C\O  51
OCc1oc(F)nc1Br  81
O=C(F)N=C=C(Br)CO  143
O/C(F)=N\C1=C(Br)C1O  229

---

C=C=C(Br)C(C)=O  0
CC(=O)C#CCBr  11
CC(=C=C=O)CBr  12
C=C(O)C#CCBr  52
CC(O)=C=C=CBr  75
O=C1C/C1=C/CBr  88